Computed reactions and their energies (gas phase, no zero-point energy; products apart; closed-shell steps only; machine-learned potential, ±0.03 eV)

CC1=C(F)[S:1][NH:2][C:3](C)(N)[O:4]1 → CC(C(F)=[S:1])=[O:4].C[C:3](N)=[NH:2] (retro-[4+2] cycloaddition): broken S1-N2, C3-O4; ΔE = 0.08 eV

CC1=C(F)S[NH:1][C:2](C)([NH2:3])O1 → C/C(O[C:2](C)=[NH:3])=C(\F)S[NH2:1] (rearrangement): broken N1-C2, N3-H4; formed N1-H4; ΔE = 0.27 eV

C=N/C(C(O)=[O:1])=C(\N)[CH2:2]OC → C=NC(=C(O)[OH:1])/C(N)=[CH:2]/OC ([1,5] hydrogen shift): broken C2-H3; formed O1-H3; ΔE = 0.94 eV

COC/C(N)=C(/N=[CH2:1])C(=O)[OH:2] → COCC(=[NH2+])/C(=N/[CH3:1])C(=O)[O-:2] ([1,5] hydrogen shift): broken O2-H3; formed C1-H3; ΔE = 1.06 eV

SCC1=[N:3][CH:2]([NH2:1])CC1 → SCC(CC[CH:2]=[NH:1])=[NH:3] (rearrangement): broken N1-H4, C2-N3; formed N3-H4; ΔE = 0.54 eV

S[CH2:3]C1=N[CH:2]([NH2:1])CC1 → S/[CH:3]=C1/CC[CH:2]=N1.[NH3:1] (loss of ammonia): broken N1-C2, C3-H4; formed N1-H4; ΔE = 0.71 eV

SC[C:3]1=N[CH:2]([NH2:1])CC1 → SC[C:3]1([NH2:1])CC[CH:2]=N1 ([1,3] shift of a group): broken N1-C2; formed N1-C3; ΔE = 0.10 eV

S[CH2:3]C1=N[CH:2]([NH2:1])CC1 → S/[CH:3]=C1\CC[CH:2]=N1.[NH3:1] (loss of ammonia): broken N1-C2, C3-H4; formed N1-H4; ΔE = 0.73 eV

NC1CCC([CH2:1]S)=[N:2]1 → NC1CC/C(=[CH:1]/S)[NH:2]1 ([1,3] hydrogen shift): broken C1-H3; formed N2-H3; ΔE = 0.14 eV

N[CH:1]1CCC([CH2:2][SH:3])=N1 → N[C:1]1=NC(=[CH2:2])CC1.[SH2:3] (loss of hydrogen sulfide): broken C1-H4, C2-S3; formed S3-H4; ΔE = 0.38 eV

CCS[CH:1]1[CH:2]=[C:3]([O-])[C:4]1=[NH2+] → CCS/[CH:1]=[C:4](/N)[CH:2]=[C:3]=O (rearrangement): broken C1-C2, C3-C4; formed C2-C4; ΔE = -0.97 eV

CCS[CH:1]1C=C([O-])[C:2]1=[NH2+] → CCS[C:1]1=CC(=O)[CH:2]1N ([1,2] hydrogen shift): broken C1-H3; formed C2-H3; ΔE = -0.91 eV